Computed reactions, easiest found (electronic energies, gas phase; reactants and products apart; closed-shell steps only; ±3 kJ/mol)

# CCC(C)(Cl)CCCN
- C=C(CC)CCCN.Cl: Ea = 204 kJ/mol, reaction energy 90 kJ/mol
- CC/C(C)=C/CCN.Cl: Ea = 206 kJ/mol, reaction energy 83 kJ/mol
- CC(C)(CCl)CCCN: Ea = 290 kJ/mol, reaction energy 10 kJ/mol
- C=C.CC(Cl)CCCN: Ea = 472 kJ/mol, reaction energy 119 kJ/mol

# C=C[C@]1(C#N)C[C@H]1C
- C=CCC(=C=N)C=C: Ea = 205 kJ/mol, reaction energy 83 kJ/mol
- C/C=C/C(C#N)=C\C: Ea = 241 kJ/mol, reaction energy -53 kJ/mol

# C=C1[C@H](C)[C@H]1Cl.N=C=C1CN1
- C[C@@H]1[C@@H](Cl)[C@@]1(C)[C@]1(C#N)CN1: Ea = 66 kJ/mol, reaction energy -332 kJ/mol
- C[C@@H]1[C@@H](Cl)[C@@H]1CC(=N)C1=NC1: Ea = 66 kJ/mol, reaction energy -236 kJ/mol

# COC#CC#CBr
- CC(=C=O)C#CBr: Ea = 253 kJ/mol, reaction energy -158 kJ/mol

# CC1CCC(C(=O)Cl)=N1
- CC1=NC(=C=O)CC1.Cl: Ea = 252 kJ/mol, reaction energy 114 kJ/mol
- CC1=[NH+]/C(=C(/[O-])Cl)CC1: Ea = 266 kJ/mol, reaction energy 62 kJ/mol
- C/C=C(\N=C\C)C(=O)Cl: Ea = 345 kJ/mol, reaction energy 62 kJ/mol
- C=C(N=C(C)C)C(=O)Cl: Ea = 378 kJ/mol, reaction energy 58 kJ/mol
- CC1=N/C(=C(/O)Cl)CC1: Ea = 393 kJ/mol, reaction energy 46 kJ/mol

# CC12C=CN1[SiH2]C2
- CC1=CC=N[SiH2]C1: Ea = 83 kJ/mol, reaction energy -158 kJ/mol

# CCC(O)(O)CSCBr
- CCC(=O)CSCBr.O: Ea = 187 kJ/mol, reaction energy 45 kJ/mol
- CC/C(O)=C/SCBr.O: Ea = 252 kJ/mol, reaction energy 57 kJ/mol
- CCC(=O)O.[CH2-][SH+]CBr: Ea = 259 kJ/mol, reaction energy 245 kJ/mol
- C/C=C(\O)CSCBr.O: Ea = 274 kJ/mol, reaction energy 79 kJ/mol
- CCC(O)(O)CCSBr: Ea = 312 kJ/mol, reaction energy -16 kJ/mol
- CCC(=O)O.CSCBr: Ea = 319 kJ/mol, reaction energy -4 kJ/mol
- CC.O=C(O)CSCBr: Ea = 352 kJ/mol, reaction energy 5 kJ/mol

# NC(=O)C1=CCO1
- C=CC(=O)C(N)=O: Ea = 137 kJ/mol, reaction energy -113 kJ/mol
- N=C(O)C1=CCO1: Ea = 210 kJ/mol, reaction energy 48 kJ/mol
- C#CC(N)=O.C=O: Ea = 305 kJ/mol, reaction energy 104 kJ/mol
- N/C(O)=C1\C=CO1: Ea = 306 kJ/mol, reaction energy 113 kJ/mol

# C[C@H]1C[C@@H](F)C[C@@H]1C=O
- C[C@H]1C=CC[C@@H]1C=O.F: Ea = 245 kJ/mol, reaction energy 58 kJ/mol
- C=CCC(F)C/C=C/O: Ea = 250 kJ/mol, reaction energy 107 kJ/mol
- C[C@H]1CC=C[C@@H]1C=O.F: Ea = 261 kJ/mol, reaction energy 58 kJ/mol
- C=O.CC1=CCC(F)C1: Ea = 302 kJ/mol, reaction energy 116 kJ/mol
- C[C@H]1C[C@@H](F)C/C1=C/O: Ea = 311 kJ/mol, reaction energy 35 kJ/mol
- C=O.C[C@@H]1C=C[C@H](F)C1: Ea = 328 kJ/mol, reaction energy 128 kJ/mol

# COC#CC(C)B(C)S
- CC=C=C(OC)B(C)S: Ea = 64 kJ/mol, reaction energy -67 kJ/mol
- CB=S.CC=C=COC: Ea = 110 kJ/mol, reaction energy 8 kJ/mol
- CO[C][C@H]1SB(C)[C@@H]1C: Ea = 165 kJ/mol, reaction energy 73 kJ/mol
- CO[C][C@H]1SB(C)[C@H]1C: Ea = 170 kJ/mol, reaction energy 74 kJ/mol

# COC1/C(=N\O)N1C
- C=N/C(COC)=N/O: Ea = 179 kJ/mol, reaction energy -101 kJ/mol
- C/N=C(\C=O)N(C)O: Ea = 263 kJ/mol, reaction energy -134 kJ/mol
- CO[C@H]1[C@H](N=O)N1C: Ea = 268 kJ/mol, reaction energy 15 kJ/mol

# CC/C(C)=C(\C)SNC
- C=N.CCC(C)C(C)=S: Ea = 178 kJ/mol, reaction energy 39 kJ/mol
- C=C(CC)C(C)=S.CN: Ea = 204 kJ/mol, reaction energy 39 kJ/mol